Calculated start, saddle point and product (gas phase, electronic energies; ±0.5 kcal/mol)

CCC(O)C(N)=O → CCC(O)C(=N)O ([1,3] hydrogen shift)

16
reactant, positions in Å
C 0.81 0.56 -1.57
C -0.47 -0.14 -1.14
C -0.90 0.14 0.30
O -2.19 -0.39 0.54
C 0.05 -0.50 1.31
N 1.17 0.19 1.62
O -0.20 -1.59 1.78
H 0.98 0.40 -2.63
H 0.73 1.64 -1.42
H 1.68 0.20 -1.03
H -1.30 0.17 -1.76
H -0.37 -1.23 -1.25
H -0.94 1.22 0.47
H -2.04 -1.21 1.01
H 1.31 1.13 1.30
H 1.80 -0.20 2.29

16
transition state, 47 kcal/mol above the reactant
C 0.75 0.58 -1.64
C -0.48 -0.16 -1.14
C -0.88 0.21 0.29
O -2.13 -0.34 0.64
C 0.16 -0.27 1.26
N 1.25 0.29 1.71
O 0.10 -1.45 1.77
H 0.95 0.33 -2.68
H 0.62 1.66 -1.57
H 1.64 0.31 -1.06
H -1.35 0.09 -1.76
H -0.34 -1.24 -1.19
H -0.97 1.29 0.38
H -1.95 -1.21 1.03
H 1.54 1.23 1.50
H 1.20 -0.92 2.25

16
product, 13 kcal/mol relative to the reactant
C 0.80 0.43 -1.66
C -0.47 -0.19 -1.08
C -0.79 0.30 0.32
O -2.05 -0.17 0.77
C 0.30 -0.07 1.29
N 1.19 0.65 1.82
O 0.26 -1.40 1.56
H 0.98 0.06 -2.66
H 0.71 1.51 -1.72
H 1.67 0.20 -1.05
H -1.33 0.05 -1.71
H -0.38 -1.28 -1.05
H -0.87 1.39 0.32
H -1.95 -1.11 0.96
H 1.09 1.61 1.53
H 0.97 -1.57 2.19

Bond lengths, start to saddle to product (Å; atoms in order): N6–H16 1.00, 1.33, 2.26; O7–H16 2.49, 1.32, 0.96